Isomers, calculated energies in kcal/mol (gas phase, electronic energies; best shapes found; ±0.7 kcal/mol)

C=N/C=C1/O[C@@H](F)[C@H](O)C1=C  0.0
C=N/C=C1\O[C@@H](F)[C@H](O)C1=C  4.1
C=N[C@@H]1CC2=C1O[C@@H](F)[C@@H]2O  28.2
O[C@@H]1C2=C[C@H]3NC[C@@]23O[C@H]1F  36.6

C/C(C#CCF)=N\CO  0.0
CO/N=C(\C)C#CCF  28.1
C=C=C(F)/C(C)=N/OC  29.4
CONC(C)=C=C=CF  49.8